Lowest calculated barriers found (gas phase, electronic energies; reactants and products apart; from a machine-learned potential)

CC(O)(F)CF.CNC1=C(F)C1
- CN[C@]1(O[C@@](C)(F)CF)C[C@@H]1F: Ea = 23.6 ± 0.8 kcal/mol; reaction energy -39.3 ± 0.8 kcal/mol  (addition)
C/C(O)=C/NS.S=C1CCNS1
- C/C(O)=C/[NH+]([S-])C1(S)CCNS1: Ea = 13.3 ± 0.9 kcal/mol; reaction energy 3.5 ± 0.8 kcal/mol  (addition)
- C[C@](O)(/C=N\S)[C@@]1(S)CCNS1: Ea = 35.2 ± 0.8 kcal/mol; reaction energy -10.5 ± 0.8 kcal/mol  (addition)
CCC[C@H](Cl)[C@@](C)(Cl)OC
- C=C(OC)C(Cl)CCC.Cl: Ea = 41.3 ± 0.7 kcal/mol; reaction energy 18.5 ± 0.7 kcal/mol  (loss of hydrogen chloride)
- CC/C=C/C(C)(Cl)OC.Cl: Ea = 63.3 ± 0.7 kcal/mol; reaction energy 18.9 ± 0.7 kcal/mol  (loss of hydrogen chloride)
- CC/C=C\C(C)(Cl)OC.Cl: Ea = 64.2 ± 0.7 kcal/mol; reaction energy 21.8 ± 0.7 kcal/mol  (loss of hydrogen chloride)
- CCC/C(Cl)=C(\C)Cl.CO: Ea = 80.7 ± 0.7 kcal/mol; reaction energy 21.6 ± 0.7 kcal/mol  (loss of methanol)
C1OCSS1
- C=O.C=S=S: Ea = 37.9 ± 0.4 kcal/mol; reaction energy 31.8 ± 0.4 kcal/mol  (retro-[3+2] cycloaddition)
- C=S.O=CS: Ea = 65.1 ± 0.4 kcal/mol; reaction energy 20.6 ± 0.4 kcal/mol
- C1OS1.C=S: Ea = 82.0 ± 2.0 kcal/mol; reaction energy 58.2 ± 0.4 kcal/mol